Computed reactions and their energies (electronic energies, gas phase; products apart; ±0.6 kcal/mol)

{
  "reactant": "CC(O)(C=O)C(=O)C=O",
  "reactions_kcal_mol": [
    {
      "product": "CC(=O)C=O.O=C=CO",
      "reaction_energy": 36.3
    },
    {
      "product": "CC(O)([C]O)C=O.[C-]#[O+]",
      "reaction_energy": 43.8,
      "type": "loss of carbon monoxide"
    },
    {
      "product": "C[C@@]1(O)C(=C=O)O[C@H]1O",
      "reaction_energy": 30.5
    },
    {
      "product": "C=C(O)C(=O)C=O.C=O",
      "reaction_energy": 24.7,
      "type": "loss of formaldehyde"
    }
  ]
}

* * *

{
  "reactant": "C=C=C(CO)C(C)CN",
  "reactions_kcal_mol": [
    {
      "product": "C=C1[NH2+]CC(C)[C-]1CO",
      "reaction_energy": 26.7,
      "type": "ring closure (ring of 5)"
    },
    {
      "product": "C=O.CC#CC(C)CN",
      "reaction_energy": 18.7,
      "type": "loss of formaldehyde"
    },
    {
      "product": "C=C/C(=C\\C)CO.C=N",
      "reaction_energy": 11.8
    },
    {
      "product": "C=CCN.CC#CCO",
      "reaction_energy": 28.6
    },
    {
      "product": "C#CC(=C)C(C)CN.O",
      "reaction_energy": 13.9,
      "type": "loss of water"
    },
    {
      "product": "C=C=CC(C)CN.C=O",
      "reaction_energy": 23.3,
      "type": "loss of formaldehyde"
    }
  ]
}